Isomers, calculated energies in kcal/mol (gas phase, electronic energies; best shapes found)

isomer,energy
CC1C=C(O)C(=O)S1,0
CC1CC(=O)C(=O)S1,4 ± 1
CC(C=C=O)SC=O,26 ± 1
CC1=[S+]C([O-])=C(O)C1,46 ± 2

isomer,energy
N#C[C@@H]1CCN[C@H]1CCO,0
N=C1[C@H](O)C[C@@H]2NCC[C@@H]12,11 ± 1
C=N[C@@H](CCO)[C@@H](C)C#N,12 ± 1
N#CC(/C=C/CO)CCN,15 ± 1
C=CNC(C=C=N)CCO,41 ± 1
OCCC1N=C=CCCN1,43 ± 1